Loss of acetylene: 6 computed examples (electronic energies, gas phase; products apart; closed-shell steps only; ±3 kJ/mol)

barrier, reaction energy in kJ/mol
C=COC(=C)OCC=N>>C#C.CC(=O)OCC=N  224  8
C=CC(C)(N)C#CN>>C#C.CC(N)=C=CN  277  136
C=C[C@H](C(F)=S)[C@@H](C)[C@H](C)Br>>C#C.C[C@H](Br)[C@H](C)/C=C(\F)S  283  191
C=CC1(C=C)CCC1(O)N=C>>C#C.C=NC1(O)CC/C1=C\C  302  162
C=C[C@H]1N=NCC[C@@H]1N>>C#C.NC1C=NNCC1  305  132
C=CC(O)C(=O)CSC>>C#C.CSC/C(O)=C/O  313  192